Loss of isocyanic acid, calculated reaction energy (gas phase, electronic energies; products apart; closed-shell steps only; ±2 kJ/mol)

reaction energy in kJ/mol
- C=CC(C)(S)OC#N → C=C=C(C)S.N=C=O: 15
- C=CC(C)(S)OC#N → C=CC(C)=S.N=C=O: -60
- NC(=O)C1(N)CC1=C=C=O → N=C=O.NC1=C(C=C=O)C1: 60
- NC(=O)C1(Cl)COPC1 → ClC1COPC1.N=C=O: 71
- C=CC(C)(S)OC#N → C=CC(=C)S.N=C=O: -40